[1,3] hydrogen shift: 25 computed examples (electronic energies, gas phase; closed-shell steps only; ±2 kJ/mol)

(barrier, reaction energy; kJ/mol)
CC1C=CC(OCO)=C=C1N → CC1C=CC(OCO)=CC1=N: 134, -136
N=C(O)C1(Cl)C=C1S → NC(=O)C1(Cl)C=C1S: 158, -53
CNC(C)=C=C(O)Cl → C/N=C(C)/C=C(/O)Cl: 160, -64
C=C(N)NC(C)(C)Cl → C/C(N)=N/C(C)(C)Cl: 214, -48
CC1CNC(=O)C1 → CC1CN=C(O)C1: 216, +49
CNC(=O)/C(NN)=C(\C)F → C/N=C(O)\C(NN)=C(/C)F: 225, +73
CNC(=O)OC(C)O → C/N=C(/O)OC(C)O: 232, +95
C=C(N)N(C)CC(O)OC → COC(O)CN(C)C(C)=N: 239, -24
C=C=C1N[C@@H]2SN2[C@@H]1N → C=CC1=N[C@@H]2SN2[C@@H]1N: 249, -83
C#COCN=O → C#CO/C=N/O: 259, -67
C=C(N)S/C(C)=N\[SiH3] → C=C(N)SC(=C)N[SiH3]: 270, +11
C[C@@]1(N=N)NC(=O)[C@@H]1Cl → C[C@@]1(N=N)N=C(O)[C@@H]1Cl: 276, +69
CCC(=N)CC(S)OC → CC/C(N)=C/C(S)OC: 282, +11
CSC(C)NN → CS[C-](C)N[NH3+]: 283, +276
NCC(N)CCl → NCC([NH3+])[CH-]Cl: 284, +245
C=C1CCCCC1=N → C=C1CCCC=C1N: 285, -2
CC(=O)C1=C(P)C1C → C=C(O)C1=C(P)C1C: 285, +40
O=CC1CCC=C1F → O/C=C1/CCC=C1F: 289, +12
CC(=O)N1CC1(C)N → C=C(O)N1CC1(C)N: 295, +77
C=NC(C)C(=O)CCO → C=N/C(C)=C(/O)CCO: 296, +21
CC(=O)C(C)(O)CS → C=C(O)C(C)(O)CS: 299, +52
CC1O[SiH2]N=CC1=O → CC1=C(O)C=N[SiH2]O1: 303, +11
O=C1C[C@@H]2C[C@@H]2P1Cl → OC1=C[C@@H]2C[C@@H]2P1Cl: 311, +29
N[C@@H]1CP(N)[C@@H](O)C1=O → NC1=C(O)C(O)P(N)C1: 319, +15
C=C=C1CC(=O)S1 → C=C=C1C=C(O)S1: 359, +99